Calculated relative energies of isomers, kcal/mol (gas phase, electronic energies; best shapes found; ±0.6 kcal/mol)

isomer,energy
CC(=C=N)C/C=C/F,0.0
C=C(C)C1=CC(F)N1,0.5
CC1=C2N[C@H](F)[C@H]2C1,32.8